Loss of methanethiol, calculated barrier and reaction energy (electronic energies, gas phase; products apart; closed-shell steps only)

barrier, reaction energy in kJ/mol
- C[C@H](F)N(C)[C@@](O)(F)CS → CC(F)N(C)C(=O)F.CS: 302 ± 3, -18 ± 3
- CS[C@](O)(S)[C@@H](N)O → CS.NC(O)C(O)=S: 185 ± 2, 40 ± 2
- CS/C(O)=C(\C)O → CC(O)=C=O.CS: 241 ± 2, 137 ± 2
- CS[C@]1(C)CCC[Si@@H]1C → C=C1CCC[SiH]1C.CS: 288 ± 9, 102 ± 3
- CS[C@]1(C)CCC[Si@@H]1C → CC1=CCC[SiH]1C.CS: 276 ± 3, 81 ± 3
- CSC(O)PCCCN → CS.NCCCPC=O: 209 ± 3, 62 ± 3
- CS[C@](O)(S)[C@@H](N)O → CS.NC(O)C(=O)S: 192 ± 2, 31 ± 2
- CS[C@]1(C)CO[C@@H](Cl)O1 → C=C1COC(Cl)O1.CS: 283 ± 3, 105 ± 3
- CS[C@]1(S)OC(=C=N)[C@H]1C → CC1C(=S)OC1=C=N.CS: 153 ± 3, 43 ± 3